Computed reactions, easiest found (gas phase, electronic energies; relative to separate molecules; from a machine-learned potential, ±0.9 kcal/mol)

{"reactant": "CC(C)(C)/C=C\\C#N.c1c[nH]cn1", "reactions_kcal_mol": [{"product": "CC(C)(C)/C=C\\C(=N)n1ccnc1", "barrier": 48.9, "reaction_energy": -5.7, "type": "addition"}]}